Isomers, calculated energies in kJ/mol (gas phase, electronic energies; best shapes found; machine-learned potential, ±3 kJ/mol)

| isomer | energy |
|---|---|
| CBCC/C=C(\C)OP | 0 |
| C=CCC(C)(BC)OP | 21 |
| CBC(C)(OP)C1CC1 | 42 |